Loss of carbon monoxide: 10 computed examples (gas phase, no zero-point energy; products apart; closed-shell steps only)

(barrier, reaction energy; kJ/mol)
CC(=O)C(=O)C(=O)F → CC(=O)C(=O)F.[C-]#[O+]: 152 ± 2, -15 ± 2
COC(Cl)=C=CC=O → C#CC(Cl)OC.[C-]#[O+]: 191 ± 2, 17 ± 2
O=CC1C=C1 → C1=CC1.[C-]#[O+]: 217 ± 1, 20 ± 1
C=C(C)C1(O)COC1=O → C=C(C)C(=O)CO.[C-]#[O+]: 219 ± 2, -6 ± 2
CCC(C)C#CSC=O → CCC(C)C#CS.[C-]#[O+]: 221 ± 3, 19 ± 3
C=C(C)C1(O)COC1=O → C=C(C)C(O)C=O.[C-]#[O+]: 263 ± 2, 19 ± 2
CC(=O)C(=O)C(=O)F → CC(=O)O[C]F.[C-]#[O+]: 270 ± 2, 191 ± 2
COC(Cl)=C=CC=O → C=C=C(Cl)OC.[C-]#[O+]: 301 ± 2, 13 ± 2
CC(C)(CN)C(=O)F → CC(C)(F)CN.[C-]#[O+]: 371 ± 2, 62 ± 2
COC(=O)CSCC(C)C → COCSCC(C)C.[C-]#[O+]: 415 ± 3, 112 ± 3